Computed reactions, easiest found (electronic energies, gas phase; reactants and products apart)

reaction, reaction energy, barrier (kcal/mol)
C=CN(C)C.CC(=O)Cl>>CC(=O)CC(Cl)N(C)C  -20.1 ± 0.6  11.5 ± 0.6
C=CN(C)C.CC(=O)Cl>>C=CN(C)CC(C)=O.Cl  0.5 ± 0.6  51.3 ± 0.6
C=CN(C)C.CC(=O)Cl>>C=C(Cl)OCCN(C)C  12.4 ± 0.6  52.6 ± 0.6
CC(=O)CC(=O)O.CC(=O)O>>CC(=O)OC(C)(O)CC(=O)O  -10.1 ± 0.4  8.6 ± 0.5
CC(=O)CC(=O)O.CC(=O)O>>C=C(CC(=O)O)OC(C)(O)O  15.4 ± 0.5  41.8 ± 0.5
CC(=O)CC(=O)O.CC(=O)O>>CC(=O)CC(=O)OC(C)=O.O  10.9 ± 0.4  46.2 ± 0.4
CC(=O)CC#N.CC(=O)O>>CC(=O)OC(C)(O)CC#N  -10.5 ± 0.7  8.8 ± 0.7
CC(=O)CC#N.CC(=O)O>>CC(=O)CC(=N)OC(C)=O  -2.6 ± 0.7  21.3 ± 0.7
CC(=O)CC#N.CC(=O)O>>CC(=O)C=C=NC(C)(O)O  21.9 ± 0.7  41.4 ± 0.7
CC(=O)CC#N.CC(=O)O>>C=C(O)OC(=N)CC(C)=O  17.3 ± 0.7  44.3 ± 0.7
C#CCCC=O.CC(=O)O>>C=C(CCC=O)OC(C)=O  -26.3 ± 0.4  30.1 ± 0.4
C#CCCC=O.CC(=O)O>>CC(=O)O/C=C/CCC=O  -25.2 ± 0.4  36.6 ± 0.4
C#CCCC=O.CC(=O)O>>C#CCCC(O)OC(=C)O  15.8 ± 0.4  38.4 ± 0.4
C#CCCC=O.CC(=O)O>>CC(O)(O)C=C=CCC=O  2.1 ± 0.4  42.1 ± 0.4
C#CCCC=O.CC(=O)O>>C=C(O)OC(=C)CCC=O  -3.6 ± 0.4  43.0 ± 0.4
CC(=O)O.CC(=O)c1ccc(F)cc1>>CC(=O)OC(C)(O)c1ccc(F)cc1  -6.7 ± 1.0  10.9 ± 1.0
CC(=O)O.CC(=O)c1ccc(F)cc1>>CC(=O)OC1CC(F)=CC=C1C(C)=O  15.9 ± 1.0  50.7 ± 1.0
CC(=O)O.CC(=O)c1ccc(F)cc1>>CC(=O)OC1(C(C)=O)C=CC(F)=CC1  24.0 ± 1.0  56.3 ± 1.0
CC(=O)O.CC(=O)c1ccc(F)cc1>>CC(=O)O[C@H]1C=C(F)C=C[C@@H]1C(C)=O  23.0 ± 1.0  62.9 ± 1.0
CC(=O)O.CC(=O)c1ccc(F)cc1>>CC(=O)[C@@]1(CC(=O)O)C=C[C@@H](F)C=C1  14.7 ± 1.0  78.2 ± 2.2
CC(=O)O.O=CCCC(=O)O>>CC(=O)OC(O)CCC(=O)O  -11.6 ± 0.4  8.7 ± 0.4
CC(=O)O.O=CCCC(=O)O>>C=C(O)OC(O)CCC(=O)O  16.3 ± 0.5  39.2 ± 0.5
CC(=O)O.O=CCCC(=O)O>>CC(O)(O)O/C=C/CC(=O)O  13.1 ± 0.4  42.2 ± 0.4
CC(=O)O.O=CCCC(=O)O>>C=C(O)OC(O)(O)CCC=O  30.8 ± 0.4  47.1 ± 0.5